Calculated barriers (gas phase, electronic energies)

C[N+](CS(C)=[O:2])=[CH2:1]>>CN1C[S+](C)[O:2][CH2:1]1
formed C1–O2
Ea = 0.03 ± 0.02 eV

C=[N+](C)[CH2:1]S(C)=[O:2]>>C=[N+](C)[CH-:1][S+](C)[OH:2]
broken C1–H3; formed O2–H3
Ea = 1.94 ± 0.02 eV

C=[N+:1](CS(C)=[O:3])[CH3:2]>>C=[N:1]C[S+](C)[O:3][CH3:2]
broken N1–C2; formed C2–O3
Ea = 2.63 ± 0.02 eV

C=[N+](C)[CH2:1][S:2](C)=[O:3]>>C=[N+](C)[CH2:1][O:3][S:2]C
broken C1–S2; formed C1–O3
Ea = 3.15 ± 0.02 eV

* * *

C[N+](Cc1ccc(C(F)(F)F)c[cH:2]1)=[CH2:1]>>CN1CC2=C[CH+]C(C(F)(F)F)=C[CH:2]2[CH2:1]1
formed C1–C2
Ea = 2.00 ± 0.04 eV

C[N+:2](Cc1c[cH:4]c(C(F)(F)F)c[cH:3]1)=[CH2:1]>>C[N+:2]12CC3=C[CH:4](C(C(F)(F)F)=C[CH:3]31)[CH2:1]2
formed C1–C4, N2–C3
Ea = 3.39 ± 0.04 eV